Calculated reaction path (gas phase, electronic energies; ±3 kJ/mol)

C=C(S)C1[BH-](CN)[S+]1C → C=C(S)CB(CN)SC

21
reactant, positions in Å
C -0.053 2.923 -1.642
C -0.203 2.288 -0.472
S -0.520 3.234 0.982
C -0.056 0.815 -0.370
B -0.830 -0.144 0.596
C -1.165 -1.631 0.173
N -1.138 -2.549 1.316
S 1.187 0.264 0.908
C 2.127 -0.953 -0.032
H 0.248 2.376 -2.525
H -0.231 3.983 -1.734
H -1.267 2.315 1.602
H 0.251 0.387 -1.322
H -1.376 0.315 1.552
H -2.192 -1.600 -0.208
H -0.554 -1.970 -0.676
H -1.249 -3.510 1.023
H -0.253 -2.482 1.800
H 2.812 -1.429 0.667
H 2.694 -0.453 -0.812
H 1.469 -1.702 -0.461

21
transition state, 141 kJ/mol above the reactant
C -0.156 2.706 -1.944
C -0.192 2.114 -0.718
S 0.075 3.096 0.708
C -0.522 0.720 -0.682
B -0.715 -0.246 0.499
C -1.149 -1.736 0.105
N -1.436 -2.539 1.299
S 0.839 -0.145 1.647
C 2.203 -0.512 0.507
H -0.403 2.134 -2.827
H 0.094 3.751 -2.064
H 0.447 2.046 1.485
H -0.694 0.348 -1.697
H -1.526 0.375 1.191
H -2.062 -1.688 -0.499
H -0.382 -2.194 -0.542
H -1.511 -3.521 1.072
H -0.669 -2.445 1.954
H 3.072 -0.762 1.110
H 2.445 0.346 -0.117
H 1.947 -1.366 -0.117

21
product, -108 kJ/mol relative to the reactant
C 0.707 2.206 -1.926
C -0.010 1.683 -0.927
S -0.388 2.712 0.463
C -0.616 0.310 -0.957
B -0.432 -0.633 0.306
C -1.679 -1.475 0.761
N -1.451 -2.426 1.844
S 1.057 -0.869 1.246
C 2.358 0.091 0.425
H 0.866 1.643 -2.836
H 1.134 3.196 -1.857
H -0.306 1.755 1.398
H -0.220 -0.225 -1.828
H -1.693 0.413 -1.127
H -2.429 -0.743 1.088
H -2.110 -1.922 -0.151
H -2.272 -2.992 2.011
H -0.696 -3.058 1.612
H 3.294 -0.210 0.885
H 2.204 1.155 0.574
H 2.387 -0.131 -0.637

Changing bonds at start, saddle and product (Å; atoms numbered as listed): C4-S8 1.87, 2.83, 3.01; B5-H14 1.19, 1.23, 2.18; C4-H14 2.38, 2.15, 1.10


C[C@@H](O)O[C@@H](CNN)SS → CC=O.NNCC(O)SS (loss of acetaldehyde)

22
reactant, positions in Å
C 0.649 -2.646 1.647
C 0.736 -1.154 1.454
O 2.059 -0.685 1.428
O 0.069 -0.860 0.246
C -0.148 0.513 0.023
C -0.377 0.667 -1.468
N -0.588 2.049 -1.842
N 0.633 2.779 -1.731
S -1.488 1.186 1.064
S -3.154 0.270 0.322
H -0.391 -2.955 1.729
H 1.094 -3.155 0.791
H 1.181 -2.932 2.550
H 0.262 -0.612 2.274
H 2.534 -1.196 0.767
H 0.716 1.106 0.332
H 0.493 0.217 -1.963
H -1.263 0.096 -1.747
H -0.953 2.088 -2.785
H 1.170 2.735 -2.591
H 0.400 3.746 -1.555
H -3.075 -0.879 1.010

22
transition state, 197 kJ/mol above the reactant
C 0.357 -2.425 2.161
C 1.044 -1.194 1.659
O 2.228 -1.293 1.119
O 0.320 -0.854 0.134
C -0.124 0.480 -0.077
C -0.201 0.708 -1.575
N -0.467 2.097 -1.878
N 0.699 2.882 -1.624
S -1.660 0.789 0.830
S -3.029 -0.375 -0.137
H -0.695 -2.237 2.369
H 0.467 -3.226 1.433
H 0.852 -2.725 3.086
H 0.796 -0.277 2.210
H 1.482 -0.993 0.086
H 0.576 1.196 0.369
H 0.747 0.353 -2.002
H -1.007 0.100 -1.985
H -0.763 2.180 -2.842
H 1.312 2.905 -2.433
H 0.399 3.827 -1.430
H -2.775 -1.538 0.483

22
product, +25 kJ/mol relative to the reactant
C -0.105 -1.944 2.865
C 1.077 -1.045 3.005
O 1.845 -0.775 2.107
O 0.731 -0.965 -0.489
C 0.231 0.332 -0.618
C -0.165 0.529 -2.067
N -0.466 1.918 -2.347
N 0.743 2.675 -2.408
S -1.136 0.680 0.561
S -2.590 -0.626 -0.022
H -1.010 -1.346 2.995
H -0.118 -2.414 1.885
H -0.090 -2.697 3.653
H 1.237 -0.603 4.002
H 1.205 -1.016 0.355
H 0.965 1.093 -0.338
H 0.663 0.142 -2.673
H -1.052 -0.070 -2.282
H -0.974 1.980 -3.220
H 1.154 2.640 -3.334
H 0.517 3.636 -2.201
H -2.099 -1.746 0.530

Changing bonds at start, saddle and product (Å; atoms numbered as listed): C2-O4 1.41, 1.72, 3.51; O3-H15 0.96, 1.31, 1.88; O4-H15 2.54, 1.17, 0.97


O=CCC1=NC(S)CC1 → O=CCC1=[NH+]C([S-])CC1 ([1,3] hydrogen shift)

18
reactant, positions in Å
O 3.503 0.091 0.006
C 2.663 -0.638 -0.460
C 1.534 -1.240 0.346
C 0.298 -0.427 0.098
N -0.623 -0.818 -0.696
C -1.686 0.191 -0.698
S -3.077 -0.388 0.328
C -1.088 1.460 -0.068
C 0.072 0.907 0.762
H 2.652 -0.877 -1.536
H 1.805 -1.210 1.399
H 1.352 -2.262 0.019
H -2.043 0.341 -1.713
H -3.157 -1.600 -0.232
H -1.810 2.026 0.515
H -0.710 2.104 -0.861
H -0.204 0.741 1.806
H 0.965 1.530 0.753

18
transition state, 149 kJ/mol above the reactant
O 3.536 -0.920 -0.076
C 2.430 -1.255 -0.410
C 1.243 -1.302 0.536
C 0.238 -0.289 0.105
N -0.693 -0.569 -0.748
C -1.731 0.494 -0.783
S -2.996 -0.542 -0.004
C -1.105 1.676 -0.035
C 0.104 1.078 0.702
H 2.205 -1.535 -1.454
H 1.594 -1.104 1.546
H 0.799 -2.297 0.478
H -1.986 0.727 -1.814
H -1.534 -1.411 -0.548
H -1.817 2.137 0.645
H -0.777 2.429 -0.750
H -0.078 0.945 1.772
H 1.014 1.669 0.605

18
product, +101 kJ/mol relative to the reactant
O 3.468 -0.598 0.360
C 2.515 -1.050 -0.217
C 1.198 -1.372 0.472
C 0.176 -0.362 0.089
N -0.829 -0.609 -0.677
C -1.900 0.442 -0.650
S -3.128 -0.232 0.436
C -1.071 1.641 -0.158
C 0.078 1.019 0.646
H 2.540 -1.241 -1.303
H 1.357 -1.340 1.550
H 0.872 -2.370 0.176
H -2.252 0.576 -1.671
H -1.075 -1.540 -0.994
H -1.687 2.307 0.437
H -0.665 2.190 -1.010
H -0.172 0.910 1.704
H 1.019 1.561 0.579

Bond lengths, start to saddle to product (Å; atoms in order): S7-H14 1.34, 1.78, 2.82; N5-H14 2.69, 1.21, 1.01